Calculated reactions, lowest barriers found (gas phase, no zero-point energy; reactants and products apart; from a machine-learned potential)

reaction, reaction energy, barrier (kcal/mol)
CC1=C(N2NO2)N1>>CC1=[NH+]C/1=N/N[O-],-55 ± 1,6 ± 1
CC1=C(N2NO2)N1>>CC1=[NH+]C/1=N\O[NH-],-7 ± 2,15 ± 2
CC1=C(N2NO2)N1>>CC1=[NH+]C/1=N/O[NH-],-10 ± 2,17 ± 2
CC1=C(N2NO2)N1>>CC1=C(/N=N/O)N1,-57 ± 1,58 ± 1
C=CCOC/C(=C/C)CCl>>C=C(CC)CCl.C=CC=O,1 ± 1,45 ± 1
C=CCOC/C(=C/C)CCl>>C[C@H]1CC=COC[C@@H]1CCl,-20 ± 1,47 ± 1
C=CCOC/C(=C/C)CCl>>C=CCOCC(=C)C=C.Cl,17 ± 1,49 ± 1
C=CCOC/C(=C/C)CCl>>CC1CCCOC/C1=C/Cl,-17 ± 1,52 ± 1
C=CCCO.OCNCS>>CC(CCO)SCNCO,-22 ± 1,51 ± 1
C=CCCO.OCNCS>>CC(CCO)OCNCS,-15 ± 1,56 ± 1
C=CN(C)C(F)=C=CC>>C/N=C\CC(C)C#CF,15 ± 1,50 ± 1
C=CN(C)C(F)=C=CC>>C=CC#CN(C)C=C.F,15 ± 1,54 ± 1
C=CN(C)C(F)=C=CC>>C#C.C/C=C\C(F)=N/C,14 ± 1,64 ± 1
COC1=C(C)CB(C)C1>>C/[O+]=C1\C[BH-](C)C=C1C,24 ± 1,28 ± 1
COC1=C(C)CB(C)C1>>C=BC/C(C)=C(\C)OC,46 ± 1,66 ± 1
COC(=O)C(OC)[SiH2]C>>CO/C=C(/OC)O[SiH2]C,4 ± 1,39 ± 1
COC(=O)C(OC)[SiH2]C>>COC=C=O.CO[SiH2]C,26 ± 1,42 ± 1
COC(=O)C(OC)[SiH2]C>>CO[SiH2]C(C)C(=O)OC,-33 ± 1,74 ± 1